Halogen transfer: 6 computed examples (gas phase, electronic energies; relative to the pair in contact; products in contact; ±0.8 kcal/mol)

reaction energy in kcal/mol
- C=[O+]C.CN(C)/C=C/C(F)F → COCF.C[N+](C)=C/C=C/F: -29.4
- CC#[O+].CN(C)/C=C/C(F)F → CC(=O)F.C[N+](C)=C/C=C\F: -38.7
- C=[NH2+].O=C=CC(F)(F)F → NCF.[O+]#CC=C(F)F: +22.1
- CC#[O+].O=C=COC(F)(F)F → CC(=O)F.O=C=C[O+]=C(F)F: +7.5
- CC#[O+].CN(C)/C=C/C(F)(F)F → CC(=O)F.C[N+](C)=CC=C(F)F: -29.2
- CN(C)/C=C/C(F)F.O=[N+]=O → C[N+](C)=C/C=C/F.O=[N+]([O-])F: -17.8